Easiest computed reactions found for N=CCB(O)O, by partner (gas phase, electronic energies; reactants and products apart; closed-shell steps only; ±3 kJ/mol)

water: NC(O)CB(O)O, barrier 206 kJ/mol, ΔE -51 kJ/mol
ozone: OB(O)CC1NOOO1, barrier 60 kJ/mol, ΔE -79 kJ/mol
formic acid: NC(CB(O)O)OC=O, barrier 61 kJ/mol, ΔE -39 kJ/mol
hydroxylamine: CC=N.NOB(O)O, barrier 166 kJ/mol, ΔE -92 kJ/mol
1-methoxybutadiene: C=C=C[C@H](OC)[C@@H](N)CB(O)O, barrier 237 kJ/mol, ΔE +11 kJ/mol
trimethylphosphine: CC=N.CP(C)CB(O)O, barrier 293 kJ/mol, ΔE +23 kJ/mol